Calculated reaction energies (electronic energies, gas phase; reactants and products apart; closed-shell steps only; ±0.6 kcal/mol)

Reactions of C=C1/C(=C/O)[O+](C)[BH2-]C1Br
  C[O+]1[BH2-][C@@H](Br)C2=C1[C@H](O)C2   ΔE = 19.6 kcal/mol  (ring closure (ring of 4))
  C=[O+][BH2-]C(Br)C(C)=C=CO   ΔE = 17.4 kcal/mol

Reactions of CC1N=C1C#N.FCC(Cl)Br
  C[C@@H]1N([C@@H](Br)CF)[C@]1(Cl)C#N   ΔE = -29.9 kcal/mol
  C[C@@H](C#N)[C@@H](F)[C@H](Cl)Br.[C-]#[NH+]   ΔE = -26.5 kcal/mol

Reactions of COCC[C@@](C)(C=O)[C@H](C)Br
  C/C=C(/C)CCOC.O=CBr   ΔE = 21.1 kcal/mol
  COCCC(Br)(C=O)C(C)C   ΔE = 2.1 kcal/mol
  C=O.COCC/C(C)=C(/C)Br   ΔE = 30.1 kcal/mol  (loss of formaldehyde)
  C=O.CC[C@@](C)(C=O)[C@H](C)Br   ΔE = 8.3 kcal/mol  (loss of formaldehyde)

Reactions of C=CN(C)OC=O
  C/N=C\COC=O   ΔE = -33.3 kcal/mol  ([3,3] sigmatropic shift)
  C/C=N\C.O=C=O   ΔE = -55.3 kcal/mol  (loss of carbon dioxide)
  C=CN=C.O=CO   ΔE = -22.6 kcal/mol  (loss of formic acid)
  C/N=C/COC=O   ΔE = -36.8 kcal/mol  ([3,3] sigmatropic shift)
  C=C=NC.O=CO   ΔE = -17.8 kcal/mol  (loss of formic acid)

Reactions of N/C=C/C(O)CS
  C=S.NC/C=C\O   ΔE = 27.7 kcal/mol
  NC[C@@H]1SC[C@@H]1O   ΔE = 2.6 kcal/mol
  C=CN.O=CCS   ΔE = 17.3 kcal/mol
  N/C=C/C=C/S.O   ΔE = 9.9 kcal/mol  (loss of water)
  NC=C=CCS.O   ΔE = 28.9 kcal/mol  (loss of water)
  CS.N/C=C/C=O   ΔE = 8.5 kcal/mol  (loss of methanethiol)
  C=S.N/C=C/CO   ΔE = 30.9 kcal/mol

Reactions of COCCC(C)(O)P
  COCCC(C)=P.O   ΔE = 13.2 kcal/mol  (loss of water)
  C=C(P)CCOC.O   ΔE = 16.5 kcal/mol  (loss of water)
  COCCC(C)=O.P   ΔE = 10.6 kcal/mol
  CC(=O)P.CCOC   ΔE = 12.3 kcal/mol
  C.COCCC(=O)P   ΔE = 11.2 kcal/mol  (loss of methane)